Calculated relative energies of isomers, kcal/mol (electronic energies, gas phase; best shapes found; ±0.6 kcal/mol)

isomer,energy
C=C(C(=O)O)C(C)Br,0
C[C@@]1(C(=O)O)C[C@H]1Br,7
C[C@@H](Br)[C@@]1(C)OC1=O,23
C[C@@H](Br)[C@]1(C)OC1=O,24

isomer,energy
C=C1C(=N)CC(C)(Cl)C1=O,0
C=C(C#N)C(=O)C(C)(C)Cl,4
C=C(Cl)CC(=N)C(C)=C=O,20
C[C@@]12C(=N)[C@@H]1[C@](C)(Cl)C2=O,37

isomer,energy
N[C@@H]1PCC[C@@H]1C=O,0
NC1PCC/C1=C/O,2
N[C@H]1[C@@H]2CCP1[C@H]2O,5
N=CC(C=O)CCP,16
N/C=P/CC/C=C\O,20
C=CPC(N)/C=C\O,23
N=CPCC/C=C\O,23

isomer,energy
C#COC1OCOOC1=O,0
C#COC(=C=O)OCOO,43
O=C=COC#COCOO,51